Calculated reactions (electronic energies, gas phase; closed-shell steps only; ±0.7 kcal/mol)

reaction, barrier (kcal/mol)
C=C(SC(=S)CC)C(N)=O>>C=C(SC(=S)CC)C(=N)O,46.4
C=C(SC(=S)CC)C(N)=O>>C/C=C1\S[S+]1/C(C)=C(\N)[O-],50.3
C=C(SC(=S)CC)C(N)=O>>CCC(=S)SC1=C(N)OC1,57.3
C=C(SC(=S)CC)C(N)=O>>C/C=C1/SCC(C(N)=O)S1,69.8
C=C(SC(=S)CC)C(N)=O>>C=CSC(=S)CC.N=C=O,79.3
CC1(ON)CC(=O)C1>>C=C(C)CC(=O)[NH2+][O-],49.2
CC1(ON)CC(=O)C1>>C[C@@]12C[C@@](O)(C1)NO2,57.9
CC1(ON)CC(=O)C1>>C=C1CC(=O)C1.NO,70.7